Lowest calculated barriers found (gas phase, no zero-point energy; reactants and products apart; closed-shell steps only)

C=C(O)Cc1ccc(N)cc1
1. C=C(O)[C@@H]1[C@@H]2C=C(N)C=C[C@@H]21; ΔE = 38.7 ± 0.8 kcal/mol, Ea = 81.4 ± 2.1 kcal/mol
2. NC1=C[C@@H]2C3=C[C@H]1C[C@@]2(O)C3; ΔE = 66.2 ± 0.8 kcal/mol, Ea = 88.3 ± 0.8 kcal/mol
3. C=C=O.Cc1ccc(N)cc1; ΔE = 16.8 ± 0.8 kcal/mol, Ea = 89.5 ± 0.8 kcal/mol  (loss of ketene)

C=C(O)CF
1. CC(=O)CF; ΔE = -11.1 ± 0.3 kcal/mol, Ea = 58.9 ± 0.3 kcal/mol  ([1,3] hydrogen shift)
2. C#CCF.O; ΔE = 32.4 ± 0.3 kcal/mol, Ea = 82.6 ± 0.3 kcal/mol  (loss of water)
3. C=C=CF.O; ΔE = 32.9 ± 0.4 kcal/mol, Ea = 90.1 ± 0.3 kcal/mol  (loss of water)

O/C(=C\c1ccncc1)CC(F)(F)F
1. O=C(/C=C1/C=CN=CC1)CC(F)(F)F; ΔE = 18.6 ± 1.0 kcal/mol, Ea = 36.7 ± 1.0 kcal/mol  ([1,5] hydrogen shift)

B[C@@]12CC(=O)[C@]1(OC)O2
1. COC1BC(=O)CC1=O; ΔE = -33.8 ± 0.6 kcal/mol, Ea = 19.5 ± 0.6 kcal/mol
2. [BH2-]=C1CC(=O)C(=O)[O+]1C; ΔE = 7.8 ± 0.6 kcal/mol, Ea = 60.3 ± 0.7 kcal/mol

CP(C)/C=C(\O)CC1CO1
1. C[PH](C)=CC(=O)CC1CO1; ΔE = 7.9 ± 0.7 kcal/mol, Ea = 22.6 ± 0.7 kcal/mol  ([1,4] hydrogen shift)
2. C=C(O)C(CC=O)P(C)C; ΔE = -15.0 ± 0.7 kcal/mol, Ea = 55.8 ± 0.7 kcal/mol
3. C.C/P=C\C(=O)CC1CO1; ΔE = 19.6 ± 0.7 kcal/mol, Ea = 56.6 ± 0.7 kcal/mol  (loss of methane)
4. C.C/P=C/C(=O)CC1CO1; ΔE = 18.6 ± 0.7 kcal/mol, Ea = 57.3 ± 0.7 kcal/mol  (loss of methane)
5. CC(=O)C/C(O)=C/P(C)C; ΔE = -28.2 ± 0.7 kcal/mol, Ea = 61.6 ± 2.1 kcal/mol
6. CP(C)/C=C(\O)CCC=O; ΔE = -22.9 ± 0.7 kcal/mol, Ea = 62.7 ± 2.1 kcal/mol
7. CP(C)/C=C(O)/C=C\CO; ΔE = -11.4 ± 0.7 kcal/mol, Ea = 63.2 ± 0.7 kcal/mol
8. CP(C)/C=C(O)/C=C/CO; ΔE = -8.5 ± 0.7 kcal/mol, Ea = 65.0 ± 0.7 kcal/mol

CC(N)(Br)N=O.S=C(Br)C1CO1
1. Br.C[C@@](Br)(N=O)NC(=S)[C@@H]1CO1; ΔE = -13.9 ± 0.8 kcal/mol, Ea = 20.5 ± 0.8 kcal/mol